Calculated barriers for different R in [R]C(C)=C=O with hydrogen chloride (addition) (gas phase, no zero-point energy; relative to separate molecules; lowest routes found; from a machine-learned potential, ±0.6 kcal/mol)

R = bromo: CC(Br)=C=O.Cl → C/C(Br)=C(/O)Cl

| R | barrier (kcal/mol) | reaction energy (kcal/mol) |
|---|---|---|
| tert-butyl | 34.3 | -6.5 |
| H | 36.4 | -10.3 |
| bromo | 36.5 | -16.3 |
| methoxymethyl | 37.0 | -12.8 |
| mercapto | 37.1 | -10.4 |
| cyanomethyl | 37.4 | -13.2 |
| trifluoromethoxy | 38.1 | -18.4 |
| difluoromethyl | 38.9 | -11.1 |
| methoxycarbonyl | 40.8 | -10.7 |